Easiest reactions found, calculated (gas phase, no zero-point energy; relative to separate molecules; products apart, ions in contact; closed-shell steps only)

reactant: C=C=C=C(C)S.OC1=NN1
product: C=C=CC(C)(S)N1N=C1O
reaction energy: -26.5 ± 0.7 kcal/mol
barrier: 19.2 ± 0.7 kcal/mol

reactant: C=C=C=C(C)S.OC1=NN1
product: C=C/C(=C(\C)S)N1N=C1O
reaction energy: -42.6 ± 0.7 kcal/mol
barrier: 19.8 ± 0.7 kcal/mol

reactant: C=C=C=C(C)S.OC1=NN1
product: C[C@]1(S)C#CCN2N[C@@]21O
reaction energy: -11.6 ± 0.7 kcal/mol
barrier: 30.2 ± 0.7 kcal/mol

---

reactant: CCC(=C(C)C)N(O)S
product: C=C(C)/C(CC)=N/S.O
reaction energy: -34.7 ± 0.6 kcal/mol
barrier: 32.9 ± 2.1 kcal/mol

reactant: CCC(=C(C)C)N(O)S
product: CC/C(=N\S)C(C)(C)O
reaction energy: -48.7 ± 0.6 kcal/mol
barrier: 34.0 ± 2.1 kcal/mol

reactant: CCC(=C(C)C)N(O)S
product: C=C(C)/C(CC)=N/O.S
reaction energy: -9.9 ± 0.6 kcal/mol
barrier: 34.1 ± 2.1 kcal/mol

reactant: CCC(=C(C)C)N(O)S
product: CCC(N=S)=C(C)C.O
reaction energy: -20.2 ± 2.1 kcal/mol
barrier: 39.4 ± 0.6 kcal/mol

---

reactant: COCCCC[N+](=O)[O-]
product: C=CCCOC.O=NO
reaction energy: 19.9 ± 0.6 kcal/mol
barrier: 51.8 ± 0.7 kcal/mol

reactant: COCCCC[N+](=O)[O-]
product: COC1CCCN(O)O1
reaction energy: 1.3 ± 0.6 kcal/mol
barrier: 59.0 ± 2.1 kcal/mol

reactant: COCCCC[N+](=O)[O-]
product: COCCCCON=O
reaction energy: 3.3 ± 0.6 kcal/mol
barrier: 66.4 ± 0.7 kcal/mol

reactant: COCCCC[N+](=O)[O-]
product: COCCC/C=[N+](\[O-])O
reaction energy: 11.6 ± 0.6 kcal/mol
barrier: 67.8 ± 0.6 kcal/mol

---

reactant: CC(=O)CCCC[SiH3]
product: CC1CCCC[SiH2]O1
reaction energy: -32.5 ± 0.6 kcal/mol
barrier: 37.4 ± 0.6 kcal/mol

reactant: CC(=O)CCCC[SiH3]
product: CC1(O[SiH3])CCCC1
reaction energy: -25.0 ± 0.6 kcal/mol
barrier: 55.3 ± 0.6 kcal/mol

reactant: CC(=O)CCCC[SiH3]
product: C=C(C)O.C=CC[SiH3]
reaction energy: 33.3 ± 0.6 kcal/mol
barrier: 62.9 ± 0.6 kcal/mol

reactant: CC(=O)CCCC[SiH3]
product: C=C(O)CCCC[SiH3]
reaction energy: 12.3 ± 0.6 kcal/mol
barrier: 69.6 ± 0.6 kcal/mol

reactant: CC(=O)CCCC[SiH3]
product: C/C(O)=C/CCC[SiH3]
reaction energy: 9.6 ± 0.6 kcal/mol
barrier: 72.8 ± 0.6 kcal/mol

reactant: CC(=O)CCCC[SiH3]
product: CC(=O)C1CCC[SiH2]1.[H][H]
reaction energy: 10.7 ± 0.6 kcal/mol
barrier: 77.2 ± 0.6 kcal/mol

reactant: CC(=O)CCCC[SiH3]
product: C.O=C=CCCC[SiH3]
reaction energy: 26.4 ± 0.6 kcal/mol
barrier: 89.4 ± 0.6 kcal/mol

---

reactant: CCN=N.FCNC[SiH3]
product: C=[NH+]CF.CC[N-]N[SiH3]
reaction energy: 34.6 ± 2.1 kcal/mol
barrier: 36.5 ± 2.1 kcal/mol

reactant: CCN=N.FCNC[SiH3]
product: CCNN[SiH2]CNCF
reaction energy: -34.9 ± 0.6 kcal/mol
barrier: 49.1 ± 2.1 kcal/mol

---

reactant: COP(=O)(CCCC(C)C)OC
product: COP(O)(=CCCC(C)C)OC
reaction energy: 44.1 ± 0.8 kcal/mol
barrier: 67.0 ± 0.8 kcal/mol

---

reactant: C=C(O)NCNC=O
product: C/C(O)=N\C/N=C\O
reaction energy: 0.9 ± 0.6 kcal/mol
barrier: 34.8 ± 0.6 kcal/mol

reactant: C=C(O)NCNC=O
product: C=C=O.NCNC=O
reaction energy: 16.9 ± 0.6 kcal/mol
barrier: 39.5 ± 0.6 kcal/mol

reactant: C=C(O)NCNC=O
product: CC(=O)NCNC=O
reaction energy: -26.0 ± 0.6 kcal/mol
barrier: 44.1 ± 0.6 kcal/mol

reactant: C=C(O)NCNC=O
product: C=C(O)NC/N=C/O
reaction energy: 14.3 ± 0.6 kcal/mol
barrier: 51.4 ± 0.6 kcal/mol

reactant: C=C(O)NCNC=O
product: C/C(O)=N/CNC=O
reaction energy: -14.3 ± 0.6 kcal/mol
barrier: 58.8 ± 0.6 kcal/mol

---

reactant: CCCON(C)CF
product: C=NCF.CCCO
reaction energy: -15.3 ± 0.6 kcal/mol
barrier: 61.7 ± 0.6 kcal/mol

reactant: CCCON(C)CF
product: C=CC.CN(O)CF
reaction energy: 18.3 ± 0.6 kcal/mol
barrier: 69.7 ± 0.6 kcal/mol

---

reactant: C#CCCCOS(=O)(=O)O
product: C#CCCC[OH+]S(=O)(=O)[O-]
reaction energy: 13.4 ± 0.7 kcal/mol
barrier: 39.5 ± 0.7 kcal/mol

reactant: C#CCCCOS(=O)(=O)O
product: C#CCC=C.O=S(=O)(O)O
reaction energy: 19.0 ± 0.7 kcal/mol
barrier: 58.8 ± 0.7 kcal/mol

reactant: C#CCCCOS(=O)(=O)O
product: O=S1(O)(O)C=C=CCCO1
reaction energy: 65.6 ± 0.7 kcal/mol
barrier: 92.9 ± 0.7 kcal/mol

---

reactant: C/C(=C/C=C/Cl)SC#N
product: CC(=S)/C=C\C(Cl)C#N
reaction energy: 2.3 ± 0.6 kcal/mol
barrier: 32.4 ± 0.6 kcal/mol

reactant: C/C(=C/C=C/Cl)SC#N
product: C[C@]1(SC#N)C=C[C@H]1Cl
reaction energy: 10.2 ± 0.6 kcal/mol
barrier: 41.3 ± 0.6 kcal/mol

reactant: C/C(=C/C=C/Cl)SC#N
product: CC(=S)/C=C/C(Cl)C#N
reaction energy: -0.7 ± 0.6 kcal/mol
barrier: 61.8 ± 0.6 kcal/mol

reactant: C/C(=C/C=C/Cl)SC#N
product: C=C=C/C=C/Cl.N=C=S
reaction energy: 30.7 ± 0.6 kcal/mol
barrier: 62.9 ± 0.6 kcal/mol

reactant: C/C(=C/C=C/Cl)SC#N
product: C/C(=C/C=C/Cl)N=C=S
reaction energy: -8.9 ± 0.6 kcal/mol
barrier: 66.8 ± 2.1 kcal/mol

reactant: C/C(=C/C=C/Cl)SC#N
product: C#N.CC(=S)C=C=CCl
reaction energy: 35.6 ± 0.6 kcal/mol
barrier: 67.7 ± 0.7 kcal/mol

---

reactant: C/C=C/N1C(CC)=CC1O
product: C/C=C/N=C(/C=C/O)CC
reaction energy: -16.9 ± 0.7 kcal/mol
barrier: 18.5 ± 0.7 kcal/mol

reactant: C/C=C/N1C(CC)=CC1O
product: CC/C=N\C(=C/C=O)CC
reaction energy: -22.9 ± 0.7 kcal/mol
barrier: 28.6 ± 0.7 kcal/mol

reactant: C/C=C/N1C(CC)=CC1O
product: CC/C=N/C(=C\C=O)CC
reaction energy: -24.5 ± 0.7 kcal/mol
barrier: 29.4 ± 0.7 kcal/mol

reactant: C/C=C/N1C(CC)=CC1O
product: C/C=C/N=C(\CC)CC=O
reaction energy: -20.7 ± 0.7 kcal/mol
barrier: 49.0 ± 0.7 kcal/mol

reactant: C/C=C/N1C(CC)=CC1O
product: CC[C@H]1N2C(O)=C[C@@]12CC
reaction energy: 12.7 ± 0.7 kcal/mol
barrier: 70.6 ± 0.7 kcal/mol

---

reactant: CCCCc1ccncc1
product: CCCCc1c[c-][nH+]cc1
reaction energy: 43.2 ± 0.7 kcal/mol
barrier: 88.3 ± 0.7 kcal/mol

reactant: CCCCc1ccncc1
product: C1=NC2C=C(C1)CCCC2
reaction energy: 44.9 ± 0.7 kcal/mol
barrier: 90.1 ± 0.7 kcal/mol